Easiest reactions found, calculated (electronic energies, gas phase; products apart; closed-shell steps only)

reactant: CC[C@@H]1C[C@H]2CCC[C@@H]1C2
product: CCCCC1CC=CCC1
reaction energy: 58 ± 2 kJ/mol
barrier: 477 ± 2 kJ/mol

reactant: CC[C@@H]1C[C@H]2CCC[C@@H]1C2
product: CC[C@@H]1CC=CCC[C@@H]1C
reaction energy: 74 ± 2 kJ/mol
barrier: 494 ± 2 kJ/mol

reactant: COC[C@@H]1C[C@@H]2CCC[C@H]1C2
product: C.O=C[C@@H]1C[C@@H]2CCC[C@H]1C2
reaction energy: -12 ± 2 kJ/mol
barrier: 369 ± 9 kJ/mol

reactant: COC(=O)[C@@H]1C[C@H]2CCC[C@@H]1C2
product: CCC[C@@H]1CC=C[C@H]1C(=O)OC
reaction energy: 75 ± 2 kJ/mol
barrier: 482 ± 2 kJ/mol

reactant: C#CCc1ccc(C#N)cc1
product: N#C[C@]12C=C[C@@]3(C=C1)CC3=C2
reaction energy: 231 ± 3 kJ/mol
barrier: 276 ± 3 kJ/mol

reactant: C#CCc1ccc(C#N)cc1
product: N#CC1=CC2C=CC=C2C=C1
reaction energy: -16 ± 3 kJ/mol
barrier: 282 ± 3 kJ/mol

reactant: C#CCc1ccc(C#N)cc1
product: C#C/C=C1/C=CC(C#N)=CC1
reaction energy: 100 ± 3 kJ/mol
barrier: 403 ± 3 kJ/mol

reactant: C#CCc1ccc(C#N)cc1
product: C=C=CC1C=C=CC=C1C#N
reaction energy: 318 ± 3 kJ/mol
barrier: 435 ± 3 kJ/mol

reactant: C#CCc1ccc(C#N)cc1
product: N#CC1=C[C@@H]2[C@@]34C[C@@]23[C@H]2[C@@H]1[C@H]24
reaction energy: 260 ± 3 kJ/mol
barrier: 491 ± 9 kJ/mol

reactant: COC(=O)COB(O)O
product: COC1(O)COB(O)O1
reaction energy: 36 ± 3 kJ/mol
barrier: 192 ± 3 kJ/mol

reactant: COC(=O)COB(O)O
product: CO.O=C1COB(O)O1
reaction energy: 60 ± 3 kJ/mol
barrier: 212 ± 3 kJ/mol

reactant: COC(=O)COB(O)O
product: CO/C(O)=C\OB(O)O
reaction energy: 122 ± 3 kJ/mol
barrier: 327 ± 3 kJ/mol

reactant: COC(=O)COB(O)O
product: CO.O=C=COB(O)O
reaction energy: 207 ± 3 kJ/mol
barrier: 332 ± 3 kJ/mol

reactant: COC(=O)COB(O)O
product: COC(=O)C=O.OBO
reaction energy: 229 ± 3 kJ/mol
barrier: 352 ± 3 kJ/mol

reactant: COC(=O)COB(O)O
product: O=C(CO)OCB(O)O
reaction energy: 123 ± 3 kJ/mol
barrier: 362 ± 3 kJ/mol

reactant: COC(=O)COB(O)O
product: C=O.O[C]COB(O)O
reaction energy: 365 ± 3 kJ/mol
barrier: 461 ± 3 kJ/mol

reactant: O=C(O)COB(O)O
product: OB1OCC(O)(O)O1
reaction energy: 31 ± 2 kJ/mol
barrier: 195 ± 2 kJ/mol

reactant: O=C(O)COB(O)O
product: O.O=C1COB(O)O1
reaction energy: 39 ± 2 kJ/mol
barrier: 216 ± 2 kJ/mol

reactant: O=C(O)COB(O)O
product: O=C(CO)OB(O)O
reaction energy: 4 ± 2 kJ/mol
barrier: 218 ± 2 kJ/mol

reactant: O=C(O)COB(O)O
product: O.O=C=COB(O)O
reaction energy: 186 ± 2 kJ/mol
barrier: 337 ± 2 kJ/mol

reactant: O=C(O)COB(O)O
product: COB(O)O.O=C=O
reaction energy: -33 ± 2 kJ/mol
barrier: 343 ± 2 kJ/mol